Addition: 10 computed examples (electronic energies, gas phase; relative to separate molecules; closed-shell steps only; from a machine-learned potential)

reaction energy, barrier in kJ/mol
C1=CCC=C1.NCC1=CCC1 | NC[C@@H]1CC[C@H]1C1C=CC=C1 | -109 ± 3 | 133 ± 3
C#N.C1=C(C2CCC2)CC1 | N=CC1(C2CCC2)C=CC1 | -35 ± 3 | 156 ± 3
O=C(O)CC1=CCC1.c1ccoc1 | O=C(O)CC1=CC[C@@H]1[C@@H]1CC=CO1 | -41 ± 2 | 159 ± 2
CC(NS)SN.N#COCO | CC(NS)SNC(=N)OCO | -135 ± 3 | 161 ± 3
C1=C(c2ccncc2)CC1.CS | CSC1(c2ccncc2)CCC1 | -103 ± 4 | 167 ± 9
CP(C)C1=CCC1.P | CP(C)[C@@H]1CC[C@H]1P | -112 ± 2 | 182 ± 2
BrC1=CCC1.Nc1ccccc1 | N=C1C=CC=C[C@@H]1[C@H]1CC[C@@H]1Br | -14 ± 4 | 186 ± 4
C1=CCC=C1.FCC1=CCC1 | F/C=C1\CC[C@@H]1[C@@H]1C=CCC1 | -94 ± 3 | 202 ± 9
N#CC1=CCC1.c1ccncc1 | N#C[C@@]1([C@H]2C=NC=CC2)C=CC1 | +46 ± 4 | 217 ± 4
C#N.O=[N+]([O-])C1=CCC1 | N#CC1CC/C1=[N+](/[O-])O | -77 ± 3 | 245 ± 3